Computed barriers for different R in [R]c1ccccn1 with hydrogen chloride (addition) (gas phase, electronic energies; relative to separate molecules; closed-shell steps only; lowest routes found)

R = cyano: Cl.N#Cc1ccccn1 → N#CC1(Cl)CC=CC=N1

R,barrier / kJ/mol,reaction energy / kJ/mol
4-aminophenyl,187 ± 5,77 ± 4
ethyl,194 ± 3,59 ± 3
silyl,198 ± 3,63 ± 2
methyl,200 ± 3,58 ± 2
dihydroxyboryl,202 ± 3,73 ± 3
mercapto,206 ± 3,79 ± 2
propargyl,210 ± 3,59 ± 3
H,214 ± 2,60 ± 2
methoxymethyl,215 ± 3,58 ± 3
4-pyridyl,216 ± 4,75 ± 4
chloro,228 ± 3,75 ± 2
cyano,241 ± 3,83 ± 3